Computed activation energies (gas phase, electronic energies; closed-shell steps only; ±0.5 kcal/mol)

reaction, barrier (kcal/mol)
COC(=O)C1CN1C(C)(C)C>>CC(C)(C)[N+]1(C)CC1C(=O)[O-],67
OCN1CC1>>C1CN1.C=O,45
OCN1CC1>>C=NCCO,63
OCN1CC1>>O.[CH2-][N+]1=CC1,74
OCN1CC1>>O=CN1CC1.[H][H],88
C#CC1CN1CF>>C=C=CC/N=C/F,37
C#CC1CN1CF>>C=C=CC/N=C\F,52
C#CC1CN1CF>>C#CC(F)CN=C,60
C#CC1CN1CF>>C=NCC=C=CF,61
C#CC1CN1CF>>C#CC(CF)N=C,65
CC(=O)N1CC1Cl>>CC1=NCC(Cl)O1,43
CC(=O)N1CC1Cl>>CC1=NC(Cl)CO1,45
CC(=O)N1CC1Cl>>C=C(Cl)/N=C(/C)O,57
CC(=O)N1CC1Cl>>CC(=O)/N=C/CCl,58
CC(=O)N1CC1Cl>>C=C=O.ClC1CN1,69
CC(=O)N1CC1Cl>>C=C(O)N1CC1Cl,71